Calculated reactions, lowest barriers found (gas phase, no zero-point energy; reactants and products apart; closed-shell steps only)

Reactions of CC1(NN)CON1C(N)N

| product | barrier (kJ/mol) | reaction energy (kJ/mol) | kind |
|---|---|---|---|
| C/C(=N\C(N)N)NN.C=O | 176 ± 9 | -127 ± 3 | retro-[2+2] cycloaddition |
| C/C(=N/C(N)N)NN.C=O | 192 ± 9 | -119 ± 3 | retro-[2+2] cycloaddition |
| C/C(CONC(N)N)=N/N | 234 ± 3 | -51 ± 3 |  |
| CC1(NN)CON1.N=CN | 245 ± 3 | 68 ± 3 |  |
| C=C(C)NN.NC(N)N=O | 249 ± 9 | 87 ± 3 | retro-[2+2] cycloaddition |

Reactions of CC[C@H]1[C@@H](Br)CSN1S

| product | barrier (kJ/mol) | reaction energy (kJ/mol) | kind |
|---|---|---|---|
| CCC1C(Br)C[SH+]N1[S-] | 172 ± 3 | 156 ± 3 | [1,3] hydrogen shift |
| Br.CCC1C=CSN1S | 242 ± 3 | 70 ± 3 | loss of hydrogen bromide |
| CC[C@H]1C[C@@H](Br)SN1S | 287 ± 3 | 1 ± 3 |  |

Reactions of C=NSC#CC#C/C(C)=N/C

| product | barrier (kJ/mol) | reaction energy (kJ/mol) | kind |
|---|---|---|---|
| C#N.C/N=C(\C)C#CC=C=S | 125 ± 3 | -42 ± 3 | loss of hydrogen cyanide |

Reactions of O=C1CN(C(=O)CF)C1=O

| product | barrier (kJ/mol) | reaction energy (kJ/mol) | kind |
|---|---|---|---|
| O=C1C[N+](/C([O-])=C\F)=C1O | 237 ± 3 | 220 ± 3 | [1,5] hydrogen shift |
| C=C=O.O=C=NC(=O)CF | 298 ± 3 | 41 ± 3 | retro-[2+2] cycloaddition |
| O=C/C=N/C(=O)CF.[C-]#[O+] | 301 ± 3 | 67 ± 3 | loss of carbon monoxide |
| O=C1CN2C(=O)C2(CF)O1 | 356 ± 3 | 84 ± 3 |  |

Reactions of CO.CSC(=O)CCF

| product | barrier (kJ/mol) | reaction energy (kJ/mol) | kind |
|---|---|---|---|
| COC(=O)CCF.CS | 153 ± 3 | -24 ± 3 |  |
| COC(O)(CCF)SC | 171 ± 3 | -7 ± 3 | addition |
| CS.O=C(CO)CCF | 284 ± 3 | 16 ± 3 |  |
| CCF.COC(=O)SC | 315 ± 3 | -38 ± 3 |  |

Reactions of C=CC(=O)NC(CC)CNC

| product | barrier (kJ/mol) | reaction energy (kJ/mol) | kind |
|---|---|---|---|
| C=C.CCC(CNC)N=C=O | 383 ± 3 | 90 ± 3 | loss of ethylene |
| C=CC(=O)/N=C/CC.CNC | 416 ± 3 | 133 ± 3 | loss of dimethylamine |

Reactions of O=C1[C@H](F)CN[C@]1(F)CO

| product | barrier (kJ/mol) | reaction energy (kJ/mol) | kind |
|---|---|---|---|
| F.O=C1C(CO)=NCC1F | 121 ± 3 | 35 ± 3 | loss of hydrogen fluoride |

Reactions of C[SiH2][C@]1(Cl)C(C)=C=CN[C@H]1F

| product | barrier (kJ/mol) | reaction energy (kJ/mol) | kind |
|---|---|---|---|
| C#C/C(C)=C(/Cl)[SiH2]C.N=CF | 172 ± 3 | 31 ± 3 | retro-[4+2] cycloaddition |
| C[SiH2]C1(Cl)C=NC=C=C1C.F | 194 ± 3 | 69 ± 3 | loss of hydrogen fluoride |
| CC1=C[C@H]2N[C@@H](F)[C@]1(Cl)[Si@@H]2C | 212 ± 3 | -177 ± 3 |  |
| C[SiH2][C@]1(Cl)C(C)=CC=N[C@H]1F | 339 ± 3 | -168 ± 3 | [1,3] hydrogen shift |

Reactions of CC(C)C1=CC=C(O)C1CN

| product | barrier (kJ/mol) | reaction energy (kJ/mol) | kind |
|---|---|---|---|
| CC(C)C1=C(CN)C(O)C=C1 | 152 ± 3 | 31 ± 3 | [1,5] hydrogen shift |
| CC(C)C1C=CC(O)=C1CN | 153 ± 3 | -1 ± 3 | [1,5] hydrogen shift |
| CC(C)C1=CC(O)(CN)C=C1 | 186 ± 3 | 30 ± 3 | [1,5] shift of a group |
| CC(C)C1(CN)C=CC(O)=C1 | 216 ± 3 | 28 ± 3 | [1,5] shift of a group |
| CC(C)C1=CCC(=O)C1CN | 293 ± 3 | -24 ± 3 | [1,3] hydrogen shift |
| CC(C)[C@]12C=C[C@H](O)[C@H]1CN2 | 309 ± 9 | 61 ± 3 |  |

Reactions of CN/C(C)=C\C(C)C

| product | barrier (kJ/mol) | reaction energy (kJ/mol) | kind |
|---|---|---|---|
| C.C/C=C/C(C)=N/C | 265 ± 2 | 55 ± 2 | loss of methane |

Reactions of CCC(=O)SC.[SiH4]

| product | barrier (kJ/mol) | reaction energy (kJ/mol) | kind |
|---|---|---|---|
| CCC(O[SiH3])SC | 163 ± 2 | -126 ± 2 | addition |
| CCC=O.CS[SiH3] | 183 ± 2 | -34 ± 2 |  |
| CCC(=O)[SiH3].CS | 251 ± 2 | 43 ± 2 |  |
| CSC(=O)C(C)[SiH3].[H][H] | 321 ± 2 | 23 ± 2 |  |
| CCC(=O)SC[SiH3].[H][H] | 330 ± 2 | 23 ± 2 |  |

Reactions of CSC(=O)CC#N.Oc1ccccc1

| product | barrier (kJ/mol) | reaction energy (kJ/mol) | kind |
|---|---|---|---|
| CSC(=O)CC(=N)C1C=CC=CC1=O | 126 ± 4 | 41 ± 4 | addition |
| CSC(=O)CC1=N[C@H]2C=C[C@@H]1C(O)=C2 | 189 ± 4 | 91 ± 4 | [4+2] cycloaddition |
| N#CCC(=O)SC[C@@H]1C=C[C@@H](O)C=C1 | 311 ± 4 | 64 ± 4 | addition |